Calculated reaction energies (gas phase, no zero-point energy; from a machine-learned potential, ±1.6 kJ/mol)

reaction, reaction energy (kJ/mol)
CCC(=O)[C@@H]1[C@H]2[C@@H](O)[C@@H]12 -> CCC(=O)[C@@H]1C[C@H]1C=O | -129